Lowest calculated barriers found (gas phase, electronic energies; products apart; closed-shell steps only)

Start: C#CC(C)(P)C=N

| product | barrier (kcal/mol) | reaction energy (kcal/mol) | kind |
|---|---|---|---|
| C#C[C@@]1(C)P[C@@H]1N | 41 ± 2 | 1 ± 1 |  |
| C=C1PC1(C)C=N | 61 ± 2 | -11 ± 1 |  |
| CC(P)=C=CC=N | 74 ± 1 | -7 ± 1 | [1,3] shift of a group |
| C#CC(C)P.C#N | 96 ± 1 | 10 ± 1 | loss of hydrogen cyanide |


Start: C=CCN(C)C(C)(C)F

| product | barrier (kcal/mol) | reaction energy (kcal/mol) | kind |
|---|---|---|---|
| C=[C-]C[NH+](C)C(C)(C)F | 70 ± 1 | 69 ± 1 | [1,3] hydrogen shift |
| C=C(C)F.C=CCNC | 72 ± 1 | 26 ± 1 |  |
| C=CCF.CN=C(C)C | 84 ± 1 | 20 ± 1 |  |


Start: CC(O)([SiH3])Cl

| product | barrier (kcal/mol) | reaction energy (kcal/mol) | kind |
|---|---|---|---|
| CC(=O)[SiH3].Cl | 26 ± 1 | 12 ± 1 | loss of hydrogen chloride |
| CC(O)[SiH2]Cl | 32 ± 1 | -33 ± 1 |  |
| C=C(O)[SiH3].Cl | 39 ± 1 | 17 ± 1 | loss of hydrogen chloride |
| CC(O)=[SiH2].Cl | 52 ± 1 | 38 ± 1 | loss of hydrogen chloride |
| CC1(Cl)O[SiH2]1.[H][H] | 67 ± 1 | 24 ± 1 | loss of hydrogen |
| C=C([SiH3])Cl.O | 71 ± 1 | 14 ± 1 | loss of water |


Start: CC/C=C(\N)COC

| product | barrier (kcal/mol) | reaction energy (kcal/mol) | kind |
|---|---|---|---|
| C.C=CC(=N)COC | 70 ± 1 | 19 ± 1 | loss of methane |
| CCCC(=N)COC | 73 ± 1 | -2 ± 1 | [1,3] hydrogen shift |
| CC/C=C(\[NH3+])[CH-]OC | 81 ± 1 | 66 ± 1 | [1,3] hydrogen shift |